Computed reactions, easiest found (gas phase, no zero-point energy; from a machine-learned potential, ±3 kJ/mol)

Reactant: C[C@H](N)[C@]12N=CNBN1O2
Product: CC(N)C12N=CN[BH-]3N1[O+]32
Barrier: 13 kJ/mol
Reaction energy: +12 kJ/mol

Reactant: C[C@H](N)[C@]12N=CNBN1O2
Product: C/C(N)=C1\N=CNBNO1
Barrier: 226 kJ/mol
Reaction energy: -63 kJ/mol